Easiest reactions found, calculated (electronic energies, gas phase; relative to separate molecules; closed-shell steps only)

**C#Cc1nc(O)co1.C/C=C\N(C)P**
1. CC(C=C=C1[N-]C(O)=CO1)/C=[N+](/C)P; reaction energy 76 ± 4 kJ/mol; barrier 98 ± 4 kJ/mol
2. C=CC(/C=C/c1nc(O)co1)N(C)P; reaction energy -163 ± 4 kJ/mol; barrier 140 ± 4 kJ/mol
**C1O[C@H]1[C@@H]1CO1.CC(=O)O**
1. O=C(O)C[C@H](CO)[C@@H]1CO1; reaction energy -147 ± 2 kJ/mol; barrier 280 ± 9 kJ/mol
2. CC(O)(O)[C@]1([C@@H]2CO2)CO1; reaction energy -2 ± 2 kJ/mol; barrier 320 ± 2 kJ/mol